Computed reactions and their energies (gas phase, electronic energies; relative to separate molecules; products apart, ions in contact; closed-shell steps only)

C[C@@H:1]1[C@H](N)C[C:2]2=[N:3][N:4]12>>C[C:1](C(N)C[C:2]#[N:3])=[NH:4]
broken C1–H5, C2–N4, N3–N4; formed N4–H5
reaction energy -267 ± 2 kJ/mol

C[C@@H:1]1[C@H:2](N)[CH2:3]C2=N[N:4]21>>C/[CH:1]=[CH:2]\N.N1=[N:4]C1=[CH2:3]
broken C1–N4, C2–C3
reaction energy 101 ± 2 kJ/mol

C[C@H:1]1N2N=C2C[C@H:2]1[NH2:3]>>C[CH2:1]N1N=C1C[CH:2]=[NH:3]
broken C1–C2, N3–H4; formed C1–H4
reaction energy 10 ± 2 kJ/mol

* * *

C[C@:1]1([PH2:2])[C@@H]2CC[N:3]1[C@H]2N>>C[C:1]([C@@H]1CC[NH:3][C@H]1N)=[PH:2]
broken C1–N3, P2–H4; formed N3–H4
reaction energy -96 ± 3 kJ/mol

C[C@:1]1(P)[C@@H:2]2CC[N:3]1[C@H:4]2N>>C/[C:1](P)=[CH:2]\CC/[N:3]=[CH:4]\N
broken C1–N3, C2–C4
reaction energy -72 ± 3 kJ/mol

C[C@]1(P)[C@@H]2CC[N:1]1[C@H:2]2[NH2:3]>>C[C@]1(P)[C@@H]([CH:2]=[NH:3])CC[NH:1]1
broken N1–C2, N3–H4; formed N1–H4
reaction energy -92 ± 3 kJ/mol

* * *

C=C[C:1](C(=O)NO)([OH:2])[Cl:3]>>C=C[C:1](C(=O)NO)=[O:2].[ClH:3]
broken C1–Cl3, O2–H4; formed Cl3–H4
reaction energy 26 ± 3 kJ/mol

C=CC(O)(Cl)C(=[O:1])[NH:2]O>>C=CC(O)(Cl)/C([OH:1])=[N:2]\O
broken N2–H3; formed O1–H3
reaction energy 37 ± 3 kJ/mol

O=C(NO)[C:3]([CH:2]=[CH2:1])([OH:4])[Cl:5]>>O=C(NO)[C:3]([CH:2]([CH3:1])[Cl:5])=[O:4]
broken C3–Cl5, O4–H6; formed C1–H6, C2–Cl5
reaction energy -43 ± 3 kJ/mol

OC(Cl)(C(=[O:3])[NH:4]O)[CH:2]=[CH2:1]>>OC1(Cl)/C(=[N:4]/O)[O:3][CH2:1][CH2:2]1
broken N4–H5; formed C1–O3, C2–H5
reaction energy -9 ± 3 kJ/mol

C=[CH:1][C:2](Cl)(C(=O)NO)[OH:3]>>C=[C:1]=[C:2](Cl)C(=O)NO.[OH2:3]
broken C1–H4, C2–O3; formed O3–H4
reaction energy 119 ± 3 kJ/mol

* * *

COC(=O)N1[CH2:1][CH:2]1C(C)C>>COC(=O)[N+](=[CH2:1])[CH-:2]C(C)C
broken C1–C2
reaction energy 133 ± 3 kJ/mol

CC(C)C1[CH2:1][N:2]1[C:3](=O)[O:4]C>>CC(C)C([CH2:1][O:4]C)[N:2]=[C:3]=O
broken C1–N2, C3–O4; formed C1–O4
reaction energy -31 ± 3 kJ/mol

COC(=O)[N:1]1C[CH:2]1[CH:3](C)C>>COC(=O)[NH:1]C[CH:2]=[C:3](C)C
broken N1–C2, C3–H4; formed N1–H4
reaction energy -69 ± 3 kJ/mol

CC(C)C1CN1[C:1](=O)[O:2][CH3:3]>>CC(C)C1CN1[CH:1]=O.[O:2]=[CH2:3]
broken C1–O2, C3–H4; formed C1–H4
reaction energy 129 ± 3 kJ/mol

* * *

C#CC(N)=[C:2]=N.C=C(C)[PH:1]CC>>C#CC(=[NH2+])[CH:2]=N.C=C(C)[P-:1]CC
broken P1–H3; formed H3–C2
reaction energy 32 ± 9 kJ/mol

CC[PH:2]C(C)=[CH2:1].N=C=C(N)[C:4]#[CH:3]>>CC/[P:2]=C(/C)[CH2:1]/[CH:3]=[CH:4]/C(N)=C=N
broken P2–H5; formed C1–C3, H5–C4
reaction energy -174 ± 4 kJ/mol

C#CC(N)=C=[NH:3].CCP[C:2](C)=[CH2:1]>>C#CC(N)=C=[N:3][C:2](C)(PCC)[CH3:1]
broken N3–H4; formed C1–H4, C2–N3
reaction energy -91 ± 4 kJ/mol

C#CC(=C=N)[NH2:3].CCP[C:2](C)=[CH2:1]>>C#CC(=C=N)[NH:3][CH2:1][CH:2](C)PCC
broken N3–H4; formed C1–N3, C2–H4
reaction energy -74 ± 4 kJ/mol

C#CC(=C=N)[NH2:3].CCP[C:2](C)=[CH2:1]>>C#CC(=C=N)[NH:3][C:2](C)(PCC)[CH3:1]
broken N3–H4; formed C1–H4, C2–N3
reaction energy -77 ± 4 kJ/mol

* * *

CC[Si@@]1(C)C[O:1][C@H:2](C)[CH2:3]1>>CC[Si](C)(C[OH:1])/[CH:3]=[CH:2]/C
broken O1–C2, C3–H4; formed O1–H4
reaction energy 45 ± 3 kJ/mol

CC[Si@@]1(C)C[O:1][C@H:2](C)[CH2:3]1>>CC[Si](C)(C[OH:1])/[CH:3]=[CH:2]\C
broken O1–C2, C3–H4; formed O1–H4
reaction energy 50 ± 3 kJ/mol

* * *

C[C@H]1C[C@H:1]([Cl:2])[CH2:3]C(=O)[C@@]1(C)Br>>C[C@H]1C[CH:1]=[CH:3]C(=O)[C@@]1(C)Br.[ClH:2]
broken C1–Cl2, C3–H4; formed Cl2–H4
reaction energy 66 ± 3 kJ/mol

C[C@H]1C[C@H](Cl)CC(=O)[C@@:1]1([CH3:2])[Br:3]>>C[C@H]1C[C@H](Cl)CC(=O)[C:1]1=[CH2:2].[BrH:3]
broken C1–Br3, C2–H4; formed Br3–H4
reaction energy 97 ± 3 kJ/mol

C[C@@H]1[C@](C)(Br)C(=O)C[C@@H:2]([Cl:3])[CH2:1]1>>C[C@@H]1[C@](C)(Br)C(=O)C[CH:2]=[CH:1]1.[ClH:3]
broken C1–H4, C2–Cl3; formed Cl3–H4
reaction energy 83 ± 3 kJ/mol

C[C@H:1]1[CH2:2][C@H](Cl)CC(=[O:3])[C@@:4]1(C)Br>>C/[CH:1]=[CH:2]/C(Cl)C/C([OH:3])=[C:4](\C)Br
broken C1–C4, C2–H5; formed O3–H5
reaction energy 126 ± 3 kJ/mol

C[C@H:1]1[CH2:2][C@H](Cl)CC(=O)[C@@:3]1(C)Br>>C/[CH:1]=[CH:2]/[C@H](Cl)CC(=O)[C@@H:3](C)Br
broken C1–C3, C2–H4; formed C3–H4
reaction energy 92 ± 3 kJ/mol

* * *

C#C[C@H:1]1[C@H](C)[CH:3]=C[O:2]1>>C#C[C@H:1]1[C@H](C)[C@H:3]1C=[O:2]
broken C1–O2; formed C1–C3
reaction energy 10 ± 1 kJ/mol

C(#[CH:1])[C@@H:2]1OC=C[C@H:3]1[CH3:4]>>C(=[CH2:1])=[CH:2]O/C=C\[CH:3]=[CH2:4]
broken C2–C3, C4–H5; formed C1–H5
reaction energy 66 ± 1 kJ/mol

C#C[C@@H]1[O:1]C=C[C@H:2]1C>>C#CC1[OH+:1]C=C[C-:2]1C
broken C2–H3; formed O1–H3
reaction energy 315 ± 1 kJ/mol